Calculated relative energies of isomers, kJ/mol (gas phase, electronic energies; best shapes found; ±2 kJ/mol)

isomer,energy
CO[Si@@]1(C)O[C@H]1C(C)=O,0
CO[Si](C)(C=O)C(C)=O,77
C=C(O)[Si](C)(C=O)OC,100

---

isomer,energy
CCC1=C(CC)CCC=C1,0
C=C/C=C(/CC)C(=C)CC,85
C=C(CC)C1(CC)C=CC1,132

---

isomer,energy
CC(=S)/C(C)=C/N,0
C[C@H]1S[C@@]1(C)C=N,23
C=C(C=N)C(C)S,38
C=C1[C@@H](C)S[C@@H]1N,47

---

isomer,energy
CC(N)(F)C1=CCC1,0
CCCC1=NC1(C)F,34
CC1(F)NC12CCC2,51